Computed reactant, transition state and product (gas phase, no zero-point energy; ±6 kJ/mol)

C[C@@H](F)[C@@H]1OOCC[C@@H]1CF → C[C@@H](F)[C@H](O)[C@@H](CF)CC=O

Start (Å)
C -0.8 0.5 2.6
C -0.8 0.7 1.1
F 0.2 1.7 0.9
C -0.6 -0.5 0.3
O 0.2 -1.5 0.9
O 1.6 -1.0 1.0
C 2.1 -1.0 -0.4
C 1.3 -0.1 -1.3
C -0.2 -0.3 -1.1
C -1.0 0.8 -1.8
F -2.4 0.5 -1.7
H 0.1 0.0 2.9
H -1.0 1.4 3.2
H -1.6 -0.2 2.9
H -1.7 1.2 0.8
H -1.6 -1.0 0.3
H 3.1 -0.7 -0.3
H 2.0 -2.0 -0.7
H 1.5 1.0 -0.9
H 1.6 -0.2 -2.3
H -0.4 -1.3 -1.7
H -0.8 1.7 -1.4
H -0.8 0.8 -2.9

Saddle point (Å), 187 kJ/mol above the start
C -1.1 0.3 2.6
C -0.9 0.6 1.2
F 0.1 1.5 1.1
C -0.7 -0.6 0.3
O -0.1 -1.6 0.9
O 2.7 -0.3 0.8
C 2.3 -0.8 -0.4
C 1.4 0.1 -1.2
C -0.1 -0.3 -1.1
C -0.9 0.7 -1.8
F -2.3 0.4 -1.9
H -0.2 -0.2 3.0
H -1.3 1.2 3.2
H -2.0 -0.4 2.7
H -1.8 1.2 0.8
H -1.7 -1.0 0.1
H 3.2 -1.1 -1.0
H 1.8 -1.8 -0.1
H 1.5 1.1 -0.8
H 1.7 0.1 -2.2
H -0.2 -1.3 -1.6
H -0.9 1.7 -1.3
H -0.6 0.8 -2.9

Product (Å), -220 kJ/mol from the start
C -1.6 -0.1 2.4
C -1.0 0.4 1.1
F 0.1 1.3 1.5
C -0.4 -0.7 0.3
O 0.5 -1.4 0.9
O 3.4 -0.3 0.2
C 2.6 -0.5 -0.7
C 1.5 0.5 -1.0
C 0.1 -0.2 -1.1
C -0.8 0.7 -1.8
F -2.1 0.2 -1.9
H -0.9 -0.7 3.0
H -1.9 0.7 3.0
H -2.5 -0.7 2.2
H -1.7 1.0 0.6
H -1.3 -1.3 0.0
H 2.6 -1.4 -1.3
H 1.1 -0.8 1.4
H 1.5 1.3 -0.3
H 1.7 0.8 -2.0
H 0.2 -1.1 -1.7
H -0.9 1.7 -1.4
H -0.5 0.9 -2.9

Changing bonds at start, saddle and product (Å; atoms numbered as listed): O5–O6 1.45, 3.09, 3.20; C7–H18 1.09, 1.11, 2.52; O5–H18 2.48, 2.16, 0.96